Computed reactions, easiest found (gas phase, electronic energies; relative to separate molecules; products apart, ions in contact; closed-shell steps only)

reaction, barrier, reaction energy (kcal/mol)
N#C[C@]1(O)NC[C@]1(N)F>>N#CC(=O)C(N)(F)CN  40.7 ± 0.7  -9.5 ± 0.6
O=C1CNN1S.OC1CCOP1>>O[C@H]1CCOP1O[C@H]1CNN1S  51.8 ± 0.8  -20.8 ± 0.8
O=C1CNN1S.OC1CCOP1>>O=CC/[NH+]=N/S.OC1CCO[P-]1  53.2 ± 2.2  29.3 ± 2.2
O=C1CNN1S.OC1CCOP1>>O=CCNN(S)P1OCCC1O  60.6 ± 0.9  -24.4 ± 0.8
CC1=CP[C@H](C)[C@@H](O)[C@@H]1C>>CC1=CP2[C@@H]([C@@H]1C)[C@H]2C.O  64.5 ± 0.7  9.8 ± 0.7
CC1=CP[C@H](C)[C@@H](O)[C@@H]1C>>CC1=CPC(C)C=C1C.O  66.3 ± 0.7  9.1 ± 0.7
CC1=CP[C@H](C)[C@@H](O)[C@@H]1C>>CC/C(C)=C\PC(C)C=O  91.4 ± 0.7  10.8 ± 0.7
N/C=C1/N=C(N)[C@H](O)C[C@@H]1S>>N=C[C@H]1N=C(N)[C@H](O)C[C@@H]1S  38.1 ± 0.8  1.1 ± 0.8
N/C=C1/N=C(N)[C@H](O)C[C@@H]1S>>NCC1=NC(N)=C(O)CC1S  66.9 ± 0.8  4.8 ± 0.8
N/C=C1/N=C(N)[C@H](O)C[C@@H]1S>>N/C=C1/N=C(N)C=CC1S.O  69.7 ± 0.8  7.5 ± 0.8